Isomers by computed energy, kJ/mol (gas phase, electronic energies; best shapes found)

isomer,energy
CN(C=O)[C@@]1(C=N)S[C@@H]1F,0
C=NCO/C(=C\N)C(F)=S,57 ± 3
C=NCO/C(=C/N)C(F)=S,73 ± 3
C=NCO/C(C=N)=C(\F)S,130 ± 3
CN1COC1(C=N)C(F)=S,142 ± 3

isomer,energy
C/C=N/C1=C(C)C(=O)C1=S,0
C=C/N=C(\C=S)C(C)=C=O,47 ± 3
C=C1C(=O)[N+](=C\C)/C1=C\[S-],59 ± 3
C/C=N/C(=C=S)C(C)=C=O,70 ± 3
CC#[N+]C(=C=S)/C(C)=C/[O-],253 ± 9
CC#COC(C)N=C=C=S,296 ± 9